Computed reactions, easiest found (gas phase, no zero-point energy; machine-learned potential)

Start: C/C=N\N=C=C(C)N

| product | barrier (kJ/mol) | reaction energy (kJ/mol) |
|---|---|---|
| C/C=N\N=C\C(C)=N | 180 ± 2 | -94 ± 2 |
| C=C/N=N\C=C(/C)N | 230 ± 9 | -25 ± 2 |
| CCN1N=C1C(C)=N | 244 ± 2 | 41 ± 2 |